Isomers by computed energy, kcal/mol (gas phase, no zero-point energy; best shapes found; from a machine-learned potential, ±0.5 kcal/mol)

O=C(O)[C@H]1OCCC[C@@H]1O < CCCC(O)C(=O)C(=O)O < OC(O)=C1OCCCC1O < C=CCC(O)C(=O)C(O)O
0, 5, 24, 26